Computed reactions and their energies (gas phase, no zero-point energy; products apart, ions in contact; machine-learned potential, ±3 kJ/mol)

**C#CSC(Cl)(C#C)C#C**
1. C#CC(Cl)=C=CC=C=S; reaction energy -126 kJ/mol  ([3,3] sigmatropic shift)
2. C#CC(C#C)=[S+]/[C-]=C\Cl; reaction energy +50 kJ/mol  ([1,4] shift of a group)

**COC1(O)CCCC1=S**
1. CO.O=C1CCCC1=S; reaction energy +66 kJ/mol  (loss of methanol)
2. CO[C@]12CCC[C@@]1(S)O2; reaction energy +61 kJ/mol
3. CO.OC1=CCCC1=S; reaction energy +43 kJ/mol  (loss of methanol)
4. COC1=CCCC1=S.O; reaction energy +50 kJ/mol  (loss of water)
5. CCCC(=S)C(=O)OC; reaction energy -16 kJ/mol

**O=[N+]1COCO1**
1. C=O.C=O.N#[O+]; reaction energy -34 kJ/mol
2. O=COC=[N+]=O.[H][H]; reaction energy +92 kJ/mol  (loss of hydrogen)
3. ON1COC=[O+]1; reaction energy -71 kJ/mol  ([1,4] hydrogen shift)
4. O=NCOC=[OH+]; reaction energy -108 kJ/mol
5. O=C[OH+]CN=O; reaction energy -31 kJ/mol